Easiest reactions found, calculated (electronic energies, gas phase; relative to separate molecules; from a machine-learned potential)

# N=C/N=C\Cl.OCSC#CF
  N=CN1C(Cl)C(F)=[C-][S+]1CO   Ea = 0.80 ± 0.03 eV; ΔE = -0.70 ± 0.03 eV  ([3+2] cycloaddition)
  N=C[N-]C(Cl)C(F)=C=[S+]CO   Ea = 0.81 ± 0.03 eV; ΔE = 0.34 ± 0.09 eV  (addition)
  N=C=NC(Cl)/C(=C/F)SCO   Ea = 1.50 ± 0.03 eV; ΔE = -2.51 ± 0.03 eV  (addition)